Easiest reactions found, calculated (gas phase, no zero-point energy; relative to separate molecules; machine-learned potential, ±0.8 kcal/mol)

reactant: BCC(=O)CF.CC(=N)C(C)Cl
product: BC[C@@](O)(CF)/N=C(\C)[C@H](C)Cl
reaction energy: -9.4 kcal/mol
barrier: 34.4 kcal/mol